Calculated reaction energies (gas phase, electronic energies; reactants and products apart; closed-shell steps only; ±0.6 kcal/mol)

CNCC(=N)F.CON(C)PC
→ CNCC(N)(F)P(C)N(C)OC: ΔE = -18.0 kcal/mol  (addition)
→ CNCC(F)NP(C)N(C)OC: ΔE = -24.5 kcal/mol  (addition)
→ CNCC(N)(F)CN(OC)PC: ΔE = -18.1 kcal/mol  (addition)

* * *

CCSN(O)SC(C)(N)O
→ CCSN(O)SC(C)=O.N: ΔE = 4.7 kcal/mol  (loss of ammonia)
→ CCSN(O)SC(C)=N.O: ΔE = 11.6 kcal/mol  (loss of water)

* * *

C=C1CC=C1C(O)=S
→ C=C1CC=C1C(=O)S: ΔE = -0.4 kcal/mol  ([1,3] hydrogen shift)
→ C=C=C(C=C)C(O)=S: ΔE = 8.2 kcal/mol  (ring opening)
→ C=C1CCC12SC2=O: ΔE = 4.2 kcal/mol
→ CC1=CC=C1C(O)=S: ΔE = 28.8 kcal/mol  ([1,3] hydrogen shift)
→ C=C1C=CC1=C=S.O: ΔE = 34.3 kcal/mol  (loss of water)

* * *

CSC(=N)C1(CO)CN1
→ C=O.CS/C(N)=C1/CN1: ΔE = 42.2 kcal/mol  (loss of formaldehyde)
→ CS/C(N)=C(/C=N)CO: ΔE = -14.7 kcal/mol
→ CS[C@]1(N)OC[C@@]12CN2: ΔE = 16.5 kcal/mol
→ CO.CSC(=N)C1=NC1: ΔE = 36.2 kcal/mol  (loss of methanol)

* * *

C=C1CC1N1CO1
→ C#CC/C=N/CO: ΔE = -50.0 kcal/mol
→ C=C1CC1NC=O: ΔE = -66.6 kcal/mol
→ C#CC/C=N\CO: ΔE = -46.5 kcal/mol
→ C=C1CC=NCO1: ΔE = -77.9 kcal/mol

* * *

CC[C@]1(O)SCC[C@@]1(C)CN
→ CCC(=O)C(C)(CN)CCS: ΔE = 6.5 kcal/mol
→ C/C=C1/SCCC1(C)CN.O: ΔE = 15.6 kcal/mol  (loss of water)
→ CCC(=O)SCCC(C)CN: ΔE = 0.2 kcal/mol